Calculated relative energies of isomers, kJ/mol (electronic energies, gas phase; best shapes found; ±2 kJ/mol)

isomer,energy
CC([O-])CC#N,0
CC(O)[CH-]C#N,12
[CH2-]C(O)CC#N,115
C[C-](O)CC#N,143

isomer,energy
CC(C)OCC(=O)S,0
C[C@@H]1C[C@](O)(S)CO1,5
CC(C)OCC(O)=S,15
CC1(C)OCC1(O)S,66